Isomers by computed energy, kcal/mol (electronic energies, gas phase; best shapes found; machine-learned potential, ±0.7 kcal/mol)

CN(N)C(C)(O)C(=O)SO < CN(N)C(C)(O)C(=O)OS < CN(N)C(C)(O)C(O)=S=O < CN(N)[C@](C)(O)[C@@]1(O)OS1
0, 5, 17, 24